Computed reactions, easiest found (gas phase, no zero-point energy; reactants and products apart; closed-shell steps only)

Start: C[Si@@H]1C2=C[C@H]1[C@H](Cl)P(C)O2
1. C[Si@H]1[C@H]2[C@@H]1C(=O)P(C)[C@H]2Cl; ΔE = -45.9 ± 0.7 kcal/mol, barrier 11.8 ± 0.7 kcal/mol
2. C/[SiH]=C1\C=CC(Cl)P(C)O1; ΔE = -33.4 ± 0.7 kcal/mol, barrier 17.6 ± 0.7 kcal/mol
3. C[Si@@H]1C(=O)[C@@H]2[C@H]1[C@H](Cl)P2C; ΔE = -38.1 ± 0.7 kcal/mol, barrier 25.1 ± 2.1 kcal/mol
4. C/P=C/Cl.C[SiH]1C=CC1=O; ΔE = -7.2 ± 0.7 kcal/mol, barrier 25.9 ± 0.7 kcal/mol
5. C[Si@H]1OP(C)[C@@H](Cl)[C@@H]2C=C21; ΔE = -62.9 ± 0.7 kcal/mol, barrier 39.0 ± 0.7 kcal/mol

Start: C=CC(C)CC(C=C)S(C)=O
1. C=CC(C)C/C=C/C.C=S=O; ΔE = 14.6 ± 0.8 kcal/mol, barrier 39.5 ± 0.8 kcal/mol
2. C=CC(C)CC(C=C)[S+]([CH2-])O; ΔE = 27.4 ± 0.8 kcal/mol, barrier 50.2 ± 0.8 kcal/mol
3. C=C[C-](CC(C)C=C)[S+](C)O; ΔE = 24.4 ± 0.8 kcal/mol, barrier 53.1 ± 0.8 kcal/mol
4. C=C[C-]1CC(C)CCO[S+]1C; ΔE = 12.2 ± 0.8 kcal/mol, barrier 67.9 ± 0.8 kcal/mol

Start: CS(=O)(=O)CCCBr
1. CS(=O)(O)=CCCBr; ΔE = 46.2 ± 0.6 kcal/mol, barrier 63.2 ± 0.6 kcal/mol
2. C=S(=O)(O)CCCBr; ΔE = 46.3 ± 0.6 kcal/mol, barrier 64.0 ± 0.6 kcal/mol
3. CS1(=O)(O)CCC1Br; ΔE = 58.6 ± 0.6 kcal/mol, barrier 80.4 ± 0.6 kcal/mol
4. C=CBr.C=S(C)(=O)O; ΔE = 73.0 ± 0.6 kcal/mol, barrier 87.8 ± 0.6 kcal/mol

Start: [N-]=[N+]=N[C@@H]1C[C@H](Cc2ccccc2)CO1
1. C1=NCC(Cc2ccccc2)CO1.N#N; ΔE = -54.5 ± 1.1 kcal/mol, barrier 35.5 ± 1.1 kcal/mol
2. [N-]=[N+]=NCC(CC=O)Cc1ccccc1; ΔE = 2.7 ± 1.1 kcal/mol, barrier 71.5 ± 1.1 kcal/mol

Start: CC1=N[C@@H](O)[C@](C)(F)O1
1. CC(=N)OC(C)(F)C=O; ΔE = 14.4 ± 0.6 kcal/mol, barrier 49.4 ± 0.6 kcal/mol
2. Cc1nc(O)c(C)o1.F; ΔE = 7.7 ± 0.6 kcal/mol, barrier 59.8 ± 0.6 kcal/mol
3. CC(=O)C(O)/N=C(/C)F; ΔE = 13.1 ± 0.7 kcal/mol, barrier 67.2 ± 0.7 kcal/mol
4. C=C=N[C@@H](O)[C@@](C)(O)F; ΔE = 30.9 ± 0.6 kcal/mol, barrier 72.7 ± 0.6 kcal/mol
5. CC(=O)/N=C(/O)C(C)F; ΔE = 3.1 ± 0.6 kcal/mol, barrier 72.7 ± 0.7 kcal/mol
6. C=C1N[C@@H](O)[C@](C)(F)O1; ΔE = 13.5 ± 0.6 kcal/mol, barrier 77.7 ± 0.6 kcal/mol
7. CC1=N[C@H](F)[C@@](C)(O)O1; ΔE = 1.3 ± 0.6 kcal/mol, barrier 79.2 ± 0.7 kcal/mol
8. C/C(=N/C=O)OC(C)F; ΔE = 12.8 ± 0.6 kcal/mol, barrier 86.2 ± 0.7 kcal/mol

Start: [N-]=[N+]=NC(=O)[C@@H]1C[C@@H](CN)CO1
1. N#N.NC[C@H]1CO[C@H](N=C=O)C1; ΔE = -58.8 ± 0.8 kcal/mol, barrier 26.6 ± 0.9 kcal/mol
2. NCC1COC(=C=O)C1.[N-]=[N+]=N; ΔE = 45.4 ± 0.8 kcal/mol, barrier 70.5 ± 0.8 kcal/mol
3. NC[C@H]1CN=[N+]2N=C([O-])[C@H](C1)O2; ΔE = 63.2 ± 0.8 kcal/mol, barrier 95.3 ± 0.9 kcal/mol

Start: C=CSC(O)S.NC1CC1(F)F
1. C[C@@H](N[C@H]1CC1(F)F)S[C@H](O)S; ΔE = -23.1 ± 0.8 kcal/mol, barrier 55.8 ± 0.9 kcal/mol

Start: N[C@@H]1CO[C@H](P(=O)(O)O)C1
1. OP1(O)(O)NC2COC1C2; ΔE = 25.3 ± 0.7 kcal/mol, barrier 44.1 ± 0.7 kcal/mol
2. NC1COC(P(=O)([O-])[OH2+])C1; ΔE = 34.8 ± 0.7 kcal/mol, barrier 50.9 ± 0.7 kcal/mol
3. [NH3+][C@H]1[CH-][C@@H](P(=O)(O)O)OC1; ΔE = 51.0 ± 0.7 kcal/mol, barrier 65.8 ± 0.7 kcal/mol
4. NC1COC(=P(O)(O)O)C1; ΔE = 51.4 ± 0.7 kcal/mol, barrier 74.1 ± 0.7 kcal/mol
5. NC1CC2OC1P2(O)(O)O; ΔE = 49.4 ± 0.7 kcal/mol, barrier 76.4 ± 0.7 kcal/mol
6. NC1COC2C1P2(O)(O)O; ΔE = 61.3 ± 0.7 kcal/mol, barrier 76.8 ± 0.7 kcal/mol
7. NC1CCOC1.O=P(=O)O; ΔE = 46.5 ± 0.7 kcal/mol, barrier 77.5 ± 0.7 kcal/mol

Start: FCC(Br)CCc1ccc(Cl)cc1
1. Br.FC/C=C/Cc1ccc(Cl)cc1; ΔE = 23.0 ± 0.9 kcal/mol, barrier 59.0 ± 0.9 kcal/mol
2. C=C(Br)CCc1ccc(Cl)cc1.F; ΔE = 13.8 ± 0.9 kcal/mol, barrier 68.1 ± 0.9 kcal/mol
3. C=C(Br)CF.C=C1C=CC(Cl)=CC1; ΔE = 59.0 ± 0.9 kcal/mol, barrier 76.6 ± 0.9 kcal/mol

Start: C[Si@]12C[C@H]1C2.[C]1C=NO1
1. C[Si@@]12C[C@@H]1[C@@H]2[C@H]1C=NO1; ΔE = -84.5 ± 0.6 kcal/mol, barrier 4.0 ± 0.6 kcal/mol

Start: CC(=O)N[C@@H]1CO[C@H](O[N+](=O)[O-])C1
1. CC(=O)NC1C=COC1.O=[N+]([O-])O; ΔE = 20.6 ± 0.9 kcal/mol, barrier 33.9 ± 0.9 kcal/mol
2. CC(=O)NC1COC(=O)C1.O=NO; ΔE = -33.8 ± 0.9 kcal/mol, barrier 45.9 ± 1.0 kcal/mol
3. CC(=O)N([C@@H]1CO[C@H](O)C1)[N+](=O)[O-]; ΔE = -1.1 ± 0.9 kcal/mol, barrier 66.8 ± 0.9 kcal/mol

Start: OCC(Br)CCC1CC1
1. Br.OC/C=C/CC1CC1; ΔE = 23.3 ± 0.7 kcal/mol, barrier 49.5 ± 0.6 kcal/mol
2. C=CCCCC(Br)CO; ΔE = -5.8 ± 0.6 kcal/mol, barrier 71.5 ± 2.1 kcal/mol
3. C=C(Br)CCC1CC1.O; ΔE = 13.6 ± 0.6 kcal/mol, barrier 76.6 ± 0.6 kcal/mol
4. BrCCCC1CC1.C=O; ΔE = 21.2 ± 0.6 kcal/mol, barrier 97.2 ± 0.6 kcal/mol
5. CC[C@@H]1CC[C@]1(Br)CO; ΔE = -6.3 ± 0.6 kcal/mol, barrier 105.2 ± 2.1 kcal/mol